Calculated reactions, lowest barriers found (gas phase, electronic energies; reactants and products apart; machine-learned potential)

reactant: Nc1cc(=O)so1.O[C@@H]1[C@@H]2CS[C@H]12
product: N[C@]1(O[C@@H]2[C@@H]3CS[C@@H]32)CC(=O)SO1
reaction energy: -6.4 ± 0.9 kcal/mol
barrier: 42.7 ± 0.9 kcal/mol


reactant: C=C[C@@](N)(CO)[C@](C)(N)O
product: C/C=C(/N)CO.CC(N)=O
reaction energy: -0.8 ± 0.7 kcal/mol
barrier: 47.9 ± 0.7 kcal/mol

reactant: C=C[C@@](N)(CO)[C@](C)(N)O
product: C=CC(N)(CO)C(C)=N.O
reaction energy: 13.8 ± 0.7 kcal/mol
barrier: 57.4 ± 0.7 kcal/mol

reactant: C=C[C@@](N)(CO)[C@](C)(N)O
product: C=CC(N)(CO)C(=C)O.N
reaction energy: 24.2 ± 0.7 kcal/mol
barrier: 81.7 ± 0.7 kcal/mol

reactant: C=C[C@@](N)(CO)[C@](C)(N)O
product: C[C@]1(O)NCC[C@@]1(N)CO
reaction energy: -8.1 ± 0.7 kcal/mol
barrier: 104.9 ± 0.7 kcal/mol


reactant: NP1CO1
product: C=[P+](N)[O-]
reaction energy: -12.3 ± 0.3 kcal/mol
barrier: 39.5 ± 2.0 kcal/mol

reactant: NP1CO1
product: N=PCO
reaction energy: 13.6 ± 0.3 kcal/mol
barrier: 48.2 ± 0.3 kcal/mol

reactant: NP1CO1
product: NPC=O
reaction energy: 5.3 ± 0.3 kcal/mol
barrier: 57.0 ± 2.0 kcal/mol

reactant: NP1CO1
product: [NH3+]P1[CH-]O1
reaction energy: 64.7 ± 0.3 kcal/mol
barrier: 66.9 ± 0.3 kcal/mol


reactant: CNC1(Cl)OCC=C1F
product: C/N=C1\OCC=C1F.Cl
reaction energy: 6.0 ± 0.6 kcal/mol
barrier: 9.2 ± 0.6 kcal/mol

reactant: CNC1(Cl)OCC=C1F
product: C=CC(F)(Cl)C(=O)NC
reaction energy: -16.1 ± 0.7 kcal/mol
barrier: 31.4 ± 0.6 kcal/mol

reactant: CNC1(Cl)OCC=C1F
product: CNC(=O)/C(F)=C\CCl
reaction energy: -18.4 ± 0.6 kcal/mol
barrier: 47.8 ± 0.6 kcal/mol

reactant: CNC1(Cl)OCC=C1F
product: C/N=C(Cl)/C(F)=C\CO
reaction energy: 5.5 ± 0.7 kcal/mol
barrier: 54.4 ± 0.6 kcal/mol